Computed reactions, easiest found (gas phase, no zero-point energy; relative to separate molecules; machine-learned potential, ±0.8 kcal/mol)

From N#CC1=C(N)N1.O=C(O)/C=C\S

| product | reaction energy (kcal/mol) | barrier (kcal/mol) |
|---|---|---|
| N#C[C@@]1([C@@H](S)CC(=O)O)N=C1N | -59.6 | 6.7 |
| N#C[C@@]12N[C@]1(N)OC(O)=C[C@@H]2S | -44.8 | 9.7 |
| N#CC1=N[C@@]1(N)[C@H](S)CC(=O)O | -44.7 | 20.6 |